Calculated relative energies of isomers, kJ/mol (gas phase, no zero-point energy; best shapes found; ±3 kJ/mol)

C=C(C)OCSC(C)=O  0
CC1COC(=S)CCO1  13
C=C1OCC(C)OCS1  59
C=C(O/C=C/C)SCO  105
C=CCOC(=C)SCO  113
C#CSCOC(C)CO  190
C#COCC(C)OCS  235